Computed reactions and their energies (electronic energies, gas phase; reactants and products apart; closed-shell steps only; ±3 kJ/mol)

# CC(C)(Cl)OCl.CC1=COC1F

| product | reaction energy (kJ/mol) |
|---|---|
| CC(C)(Cl)O[C@H]1O[C@H](F)[C@@]1(C)Cl | -311 |
| CC(C)(Cl)O[C@]1(C)[C@@H](F)O[C@@H]1Cl | -279 |
| CC(C)(Cl)O[C@@]1(C)[C@@H](Cl)O[C@H]1F | -276 |

* * *

# C=C(NS)C(=O)NNC

| product | reaction energy (kJ/mol) |
|---|---|
| C=C1NSC1(O)NNC | +127 |
| C/[NH+]=N/C([O-])=C(\C)NS | +49 |
| C=C1N(S)C1(O)NNC | +202 |
| C=C(NS)C(=N)O.C=N | +44 |
| CNNC1(O)C/C1=N\S | +200 |
| CNNC(=O)/C(C)=N\S | -12 |
| C=C=NS.CNNC=O | +148 |

* * *

# CSC(C)(N)CC(=O)C[SiH3]

| product | reaction energy (kJ/mol) |
|---|---|
| C=C(N)CC(=O)C[SiH3].CS | +85 |
| CC(=N)CC(=O)C[SiH3].CS | +72 |
| C.CSC(=N)CC(=O)C[SiH3] | +56 |

* * *

# BC(=C)C(=C)CCSCC

| product | reaction energy (kJ/mol) |
|---|---|
| CCSCC/C(C)=C1/BC1 | +63 |
| B[C@H]1C[C@@H](C)SCCC1=C | -58 |